Lowest calculated barriers found (gas phase, no zero-point energy; relative to separate molecules; machine-learned potential)

reaction, barrier, reaction energy (eV)
Br.COc1ccc(CN=C=S)cc1>>COc1ccc(CNC(=S)Br)cc1  0.80 ± 0.04  -0.49 ± 0.04
Br.COc1ccc(CN=C=S)cc1>>COC1=CCC(Br)(CN=C=S)C=C1  1.87 ± 0.04  0.49 ± 0.04
C#N.S=C=NCS>>N=CC(=S)/N=C\S  1.90 ± 0.02  0.01 ± 0.02
C#N.S=C=NCS>>SC/N=C1\N=CS1  2.07 ± 0.02  0.44 ± 0.02
C#N.S=C=NCS>>C=NC(=S)/N=C\S  2.17 ± 0.02  0.13 ± 0.02
C#N.S=C=NCS>>N=CSCN=C=S  2.23 ± 0.02  -0.43 ± 0.02
C#N.S=C=NCS>>[CH]NSCN=C=S  2.44 ± 0.02  1.84 ± 0.02
ClCOC12CN(C1)C2>>C=NCC(=C)OCCl  1.83 ± 0.03  -1.32 ± 0.02
ClCOC12CN(C1)C2>>ClOCC12CN(C1)C2  4.23 ± 0.09  1.73 ± 0.02